Calculated reaction path (electronic energies, gas phase; ±0.06 eV)

CS(=O)C/C=C\C(F)F → C[S+](O)[CH-]/C=C\C(F)F ([1,3] hydrogen shift)

Reactant (Å):
C -0.59 1.29 1.76
C -0.05 0.13 1.38
C 0.42 -0.22 0.01
C -0.80 2.45 0.84
F -1.67 2.14 -0.17
F 0.37 2.81 0.22
S -0.34 -1.79 -0.49
C 0.60 -1.95 -2.01
O 0.19 -2.81 0.45
H -0.89 1.44 2.78
H 0.06 -0.66 2.12
H 1.49 -0.40 0.01
H 0.17 0.54 -0.73
H -1.18 3.33 1.34
H 0.33 -1.15 -2.70
H 1.66 -1.93 -1.78
H 0.33 -2.92 -2.44

Transition state (Å), 2.00 eV above it:
C -0.44 1.49 1.67
C -0.32 0.19 1.36
C 0.25 -0.39 0.15
C -0.08 2.62 0.77
F -0.52 2.42 -0.51
F 1.28 2.78 0.68
S -0.35 -1.99 -0.26
C -0.14 -1.95 -2.04
O 0.97 -2.65 0.27
H -0.78 1.77 2.65
H -0.63 -0.52 2.13
H 1.29 -1.47 0.42
H 0.35 0.27 -0.70
H -0.49 3.57 1.11
H -0.96 -1.38 -2.47
H 0.82 -1.48 -2.25
H -0.16 -2.97 -2.40

Product (Å), at +0.95 eV:
C -0.69 1.59 1.63
C -0.73 0.30 1.24
C -0.21 -0.24 0.01
C -0.04 2.67 0.86
F -0.52 2.75 -0.42
F 1.31 2.45 0.72
S -0.18 -1.86 -0.17
C -0.01 -2.06 -1.93
O 1.32 -2.59 0.22
H -1.15 1.87 2.57
H -1.22 -0.41 1.89
H 1.99 -1.90 0.17
H 0.33 0.38 -0.70
H -0.16 3.65 1.31
H -0.97 -1.83 -2.39
H 0.76 -1.38 -2.30
H 0.27 -3.09 -2.13

Bond lengths, start to saddle to product (Å; atoms in order): C3–H12 1.09, 1.52, 2.76; O9–H12 2.77, 1.23, 0.97


O=NC(=S)C1NOC(=O)O1 → O=C=O.O=NC(=S)/C=[NH+]/[O-] (retro-[3+2] cycloaddition)

Reactant (Å):
O -2.80 -0.04 0.18
N -2.35 -1.08 0.60
C -0.91 -1.26 0.28
S -0.24 -2.66 0.66
C -0.22 -0.08 -0.36
N 1.07 -0.41 -0.92
O 1.77 0.83 -0.76
C 1.20 1.52 0.28
O 1.64 2.50 0.76
O 0.05 0.90 0.64
H -0.85 0.37 -1.13
H 1.55 -1.05 -0.27

Transition state (Å), 1.06 eV above it:
O -2.88 -0.36 -0.35
N -2.40 -1.19 0.39
C -0.94 -1.35 0.17
S -0.28 -2.75 0.63
C -0.23 -0.22 -0.43
N 1.03 -0.33 -0.74
O 1.67 0.86 -0.75
C 1.16 1.67 0.53
O 1.84 2.62 0.72
O 0.16 1.10 1.03
H -0.80 0.57 -0.90
H 1.57 -1.10 -0.35

Product (Å), at -0.54 eV:
O -2.82 -0.90 -0.50
N -2.34 -1.84 0.09
C -0.84 -1.83 0.05
S -0.13 -3.27 0.35
C -0.23 -0.58 -0.24
N 1.09 -0.51 -0.25
O 1.79 0.51 -0.48
C 0.87 3.00 0.47
O 1.81 3.57 0.09
O -0.08 2.46 0.86
H -0.78 0.32 -0.44
H 1.58 -1.39 -0.05

Changing bonds at start, saddle and product (Å; atoms numbered as listed): C5–O10 1.43, 2.00, 3.24; O7–C8 1.37, 1.59, 2.82


COC(=S)C(=S)C=O → CO/C(S)=C1\SC1=O

Reactant (Å):
C 0.65 -0.61 -1.70
O 1.04 -1.09 -0.40
C 0.42 -0.66 0.68
S 0.90 -1.05 2.19
C -0.81 0.16 0.62
S -2.17 -0.37 -0.09
C -0.76 1.47 1.39
O -1.68 2.24 1.40
H 1.48 -0.87 -2.35
H 0.52 0.47 -1.68
H -0.26 -1.09 -2.02
H 0.19 1.67 1.91

Transition state (Å), 1.51 eV above it:
C 0.47 -1.04 -1.70
O 0.88 -1.09 -0.31
C 0.36 -0.29 0.59
S 1.25 -0.21 2.06
C -0.76 0.56 0.42
S -2.10 0.42 -0.57
C -0.76 1.55 1.50
O -1.10 2.66 1.68
H 1.26 -1.56 -2.22
H 0.40 -0.01 -2.03
H -0.48 -1.54 -1.82
H 0.09 0.83 2.36

Product (Å), at +0.28 eV:
C 0.45 -1.20 -1.56
O 1.07 -1.03 -0.29
C 0.52 -0.14 0.53
S 1.43 -0.04 2.03
C -0.57 0.62 0.31
S -1.94 1.08 -0.77
C -1.36 1.57 0.92
O -1.64 2.28 1.83
H 1.03 -1.95 -2.08
H 0.47 -0.26 -2.12
H -0.58 -1.53 -1.44
H 0.63 0.87 2.59

Changing bonds at start, saddle and product (Å; atoms numbered as listed): C7–H12 1.10, 1.41, 2.69; S4–H12 2.83, 1.59, 1.34; S6–C7 2.75, 2.71, 1.86